Calculated reactions (gas phase, no zero-point energy; relative to the pair in contact; closed-shell steps only; machine-learned potential, ±3 kJ/mol)

CP(/C=C/C#N)[CH3:1].C[O-:2]>>CP(/C=C/C#N)[CH2-:1].C[OH:2]
broken C1–H3; formed H3–O2
barrier 25 kJ/mol

C(/C=C\c1ccccc1)#[N:1].C=[O+:2][CH3:3]>>C(/C=C\c1ccccc1)#[N+:1][CH3:3].C=[O:2]
broken O2–C3; formed N1–C3
barrier 38 kJ/mol

N#[C:3][CH:2]=[CH2:1].[O-]N=[O:4]>>N#[C-:3].O=N[OH:4].[CH:1]#[CH:2]
broken C1–H5, C2–C3; formed H5–O4
barrier 272 kJ/mol

C=[CH:1][C:2]#N.[O-]N=[O:3]>>C=[CH:1][O:3]N=O.N#[C-:2]
broken C1–C2; formed C1–O3
barrier 280 kJ/mol

C=[CH:1][C:2]#[N:3].O=[N:4][O-]>>C=[C:1]=[CH:2][N:3]=[N+:4]([O-])[O-]
broken C1–H5; formed C2–H5, N3–N4
barrier 348 kJ/mol

N#C/C=C/[B:1](O)O.[O-]N=[O:2]>>N#C/C=C/[B-:1](O)(O)[O:2]N=O
formed B1–O2
barrier 14 kJ/mol

N#[C:2]/[CH:1]=C/B(O)O.[O-]N=[O:3]>>N#[C-:2].O=N[O:3]/[CH:1]=C\B(O)O
broken C1–C2; formed C1–O3
barrier 325 kJ/mol